Computed reactions and their energies (electronic energies, gas phase; reactants and products apart; closed-shell steps only; from a machine-learned potential)

reactant: CC1=CO[C@H:1]2[C@H](C)[N:2]12
product: CC1=[N:2]C(C)[CH:1]=[O+][CH-]1
bonds: broken C1–N2
reaction energy: 0.55 ± 0.02 eV

reactant: CC1=C[O:1][C@H:2]2[C@H:3](C)[N:4]12
product: C/C(C=[O:1])=[N:4]/[CH:2]=[CH:3]/C
bonds: broken O1–C2, C3–N4
reaction energy: -0.57 ± 0.03 eV

reactant: CCOS[C:1]#[N:2].[SiH2]1C(=[O:3])[CH2:4]1
product: CCOS[C:1](=[NH:2])[O:3]C1=[CH:4][SiH2]1
bonds: broken C4–H5; formed C1–O3, N2–H5
reaction energy: -0.62 ± 0.03 eV

reactant: C/C(C(C#N)=[CH2:2])=[N:1]\N
product: CC1=C(C#N)[CH2:2][N:1]1N
bonds: formed N1–C2
reaction energy: 0.78 ± 0.02 eV

reactant: C=C(C#N)/[C:2](=N/[NH2:3])[CH3:1]
product: C=C(C#N)[C:2]N=[NH:3].[CH4:1]
bonds: broken C1–C2, N3–H4; formed C1–H4
reaction energy: 2.13 ± 0.02 eV

reactant: N#CC(/[C:2](=N/N)[CH3:1])=[CH2:3]
product: N#CC(=[C:2]=NN)[CH2:3][CH3:1]
bonds: broken C1–C2; formed C1–C3
reaction energy: 0.67 ± 0.02 eV

reactant: C/C(=C1\CCOC(=O)[S:2]1)[OH:1]
product: C/C(=C1\CCOC(=O)[SH+:2]1)[O-:1]
bonds: broken O1–H3; formed S2–H3
reaction energy: 2.03 ± 0.03 eV

reactant: C/C(O)=C1/SC(=O)[O:3][CH2:2][CH2:1]1
product: C/C(O)=C(/SC(=O)[OH:3])[CH:1]=[CH2:2]
bonds: broken C1–H4, C2–O3; formed O3–H4
reaction energy: 0.03 ± 0.03 eV

reactant: C/C(=C1\CCO[C:2](=O)[S:3]1)[OH:1]
product: CC(C(CCO[CH:2]=O)=[S:3])=[O:1]
bonds: broken O1–H4, C2–S3; formed C2–H4
reaction energy: 0.40 ± 0.03 eV

reactant: C/C(O)=C1\C[CH2:1][O:2][C:3](=O)S1
product: C/C(O)=C(\C[CH:1]=[O:2])S[CH:3]=O
bonds: broken C1–H4, O2–C3; formed C3–H4
reaction energy: 0.57 ± 0.03 eV

reactant: O=C1OCC/C(=[C:2](\[CH3:1])[OH:3])S1
product: O=C1OCCC(=[C:2]=[CH2:1])S1.[OH2:3]
bonds: broken C1–H4, C2–O3; formed O3–H4
reaction energy: 1.37 ± 0.03 eV

reactant: C=C1C[CH:1]([OH:2])[O:3]C1=O
product: C=C(C[CH:1]=[O:2])C(=O)[OH:3]
bonds: broken C1–O3, O2–H4; formed O3–H4
reaction energy: 0.18 ± 0.01 eV

reactant: O=C1O[CH:3]([OH:4])[CH2:2]C1=[CH2:1]
product: O=C(O[CH:3]=[O:4])C([CH3:1])=[CH2:2]
bonds: broken C2–C3, O4–H5; formed C1–H5
reaction energy: 0.25 ± 0.01 eV

reactant: C=C1C[CH:1](O)[O:2][C:3]1=O
product: C=C(C[C:1](O)=[O:2])[CH:3]=O
bonds: broken C1–H4, O2–C3; formed C3–H4
reaction energy: 0.06 ± 0.01 eV

reactant: O=[C:5]1C(=[CH2:1])C[CH:2]([OH:3])[O:4]1
product: O=[C:5]=C(C[CH:2]=[O:4])[CH2:1][OH:3]
bonds: broken C2–O3, O4–C5; formed C1–O3
reaction energy: 1.31 ± 0.01 eV

reactant: O=[C:4]1C(=[CH2:1])C[CH:2](O)[O:3]1
product: O=[C:4]=C(C[C:2](O)=[O:3])[CH3:1]
bonds: broken C2–H5, O3–C4; formed C1–H5
reaction energy: 0.21 ± 0.01 eV

reactant: CO[N:4](C(N(N)[CH:2]=[CH2:1])=[S:3])[Cl:5]
product: CO/[N:4]=C1/N(N)[CH:2]([Cl:5])[CH2:1][S:3]1
bonds: broken N4–Cl5; formed C1–S3, C2–Cl5
reaction energy: -2.09 ± 0.03 eV

reactant: C=CN(N)C(=[S:1])[N:2](Cl)[O:3][CH3:4]
product: C=CN(N)/C([SH:1])=[N:2]\Cl.[O:3]=[CH2:4]
bonds: broken N2–O3, C4–H5; formed S1–H5
reaction energy: -0.61 ± 0.03 eV

reactant: OC(=[CH2:1])[C:2]1=C[CH2:3]1
product: OC1=[C:2](C=[CH2:3])[CH2:1]1
bonds: broken C2–C3; formed C1–C2
reaction energy: 0.08 ± 0.01 eV

reactant: C1=C(C(=[CH2:1])[OH:2])C1
product: C1=C(C([CH3:1])=[O:2])C1
bonds: broken O2–H3; formed C1–H3
reaction energy: -0.37 ± 0.01 eV

reactant: OC(C1=C[CH2:2]1)=[CH2:1]
product: OC(=C1C=[CH:2]1)[CH3:1]
bonds: broken C2–H3; formed C1–H3
reaction energy: 0.51 ± 0.01 eV

reactant: O=CC1=N[CH2:1][CH2:2][O:3][NH:4]1
product: O=CC(N=[CH2:1])=[NH:4].[CH2:2]=[O:3]
bonds: broken C1–C2, O3–N4
reaction energy: 0.03 ± 0.03 eV

reactant: O=CC1=N[CH2:1]CO[NH:2]1
product: [O-]/C=C1/N=[CH:1]CO[NH2+:2]1
bonds: broken C1–H3; formed N2–H3
reaction energy: 1.37 ± 0.02 eV

reactant: O=CC1=NC[CH2:1][O:2][NH:3]1
product: O=C/C(=N/C[CH:1]=[O:2])[NH2:3]
bonds: broken C1–H4, O2–N3; formed N3–H4
reaction energy: -1.66 ± 0.02 eV